Easiest reactions found, calculated (gas phase, no zero-point energy; reactants and products apart; closed-shell steps only; from a machine-learned potential, ±0.6 kcal/mol)

From C[C@](N)(O)[C@H]1NCNO1
→ CC(=O)C1NCNO1.N: barrier 42.1 kcal/mol, reaction energy 10.8 kcal/mol  (loss of ammonia)
→ CC(=N)C1NCNO1.O: barrier 50.0 kcal/mol, reaction energy 16.0 kcal/mol  (loss of water)
→ C=NO[C@H](N)[C@@](C)(N)O: barrier 62.5 kcal/mol, reaction energy 1.7 kcal/mol
→ CC(N)(O)/C=N/CNO: barrier 71.3 kcal/mol, reaction energy 9.5 kcal/mol
→ C[C@]1(O)ONCN[C@@H]1N: barrier 77.7 kcal/mol, reaction energy 0.1 kcal/mol

---

From C[C@]1(O)O[C@@H]1Cl.NSC1(O)CC1
→ CC(=O)C(Cl)CCC(=O)SN.O: barrier 64.3 kcal/mol, reaction energy -57.0 kcal/mol